Isomers by computed energy, eV (gas phase, no zero-point energy; best shapes found; ±0.03 eV)

| isomer | energy |
|---|---|
| CC[C@]12N=CC[C@H](O[C@@H]1N)O2 | 0.00 |
| CCC1=NC=C[C@H]([C@@H](N)O)O1 | 0.22 |
| CC[C@@]12N[C@@H](C=CO1)O[C@@H]2N | 0.38 |
| CC[C@@]1([C@@H](N)O)N=CC=CO1 | 0.41 |
| C/C=C(/N/C=C\C=O)C(N)O | 0.73 |
| CC/C(=N/C=C\C=O)C(N)O | 0.77 |

| isomer | energy |
|---|---|
| CC(=O)SC(Br)NC=C(P)P | 0.00 |
| CC(=O)SC(Br)NCC(=P)P | 0.18 |
| CC(=O)SC(Br)N/C=C(\[PH-])[PH3+] | 1.72 |